Lowest calculated barriers found (electronic energies, gas phase; reactants and products apart; closed-shell steps only)

**CC(N)C(Cl)=C=NCO**

| product | reaction energy (kcal/mol) | barrier (kcal/mol) |
|---|---|---|
| C=O.C[C@@H](N)[C@H](Cl)C#N | -8 ± 1 | 27 ± 1 |
| C[C@@H](N)[C@@](Cl)(C#N)CO | -30 ± 1 | 49 ± 1 |
| C=O.CC(N)C(Cl)=C=N | 18 ± 1 | 55 ± 1 |
| CC=N.OCNC#CCl | 39 ± 1 | 55 ± 1 |
| N[C@@H]1C[C@]1(Cl)/C=N/CO | -1 ± 1 | 59 ± 1 |
| CC(N)C#C/N=C/O.Cl | 12 ± 1 | 64 ± 1 |

**CC(C)=C=CC(N)C=O**

| product | reaction energy (kcal/mol) | barrier (kcal/mol) |
|---|---|---|
| CC(C)=C=CC(=[NH2+])C[O-] | 46 ± 1 | 48 ± 1 |
| C#CC(C)C.N=CC=O | 24 ± 1 | 49 ± 1 |
| CC(C)C1=CC1(N)C=O | 11 ± 1 | 65 ± 1 |
| CC(C)=C=[C-]C([NH3+])C=O | 62 ± 1 | 66 ± 1 |
| CC(C)=C=C/C(N)=C\O | 3 ± 1 | 72 ± 1 |
| CC(C)C1=CC(C=O)N1 | -2 ± 1 | 91 ± 1 |

**C#CN(O)C=S.CC1=NCOB1**

| product | reaction energy (kcal/mol) | barrier (kcal/mol) |
|---|---|---|
| C#CN(O)CS[BH-]1[O+]=CN=C1C | -5 ± 1 | 25 ± 1 |

**CSC#C[Si](C)(N)F**

| product | reaction energy (kcal/mol) | barrier (kcal/mol) |
|---|---|---|
| CC(=C=S)[Si](C)(N)F | -12 ± 1 | 63 ± 2 |
| C[NH2+][Si](C)(F)C#C[S-] | 19 ± 1 | 67 ± 1 |
| C#CSC.C[Si](=N)F | 66 ± 1 | 74 ± 1 |
| C.CSC#C[Si](=N)F | 57 ± 1 | 83 ± 1 |
| C#CSC.C=[Si](N)F | 73 ± 1 | 91 ± 1 |
| C[Si](N)(F)/C=C1/CS1 | -2 ± 1 | 98 ± 1 |

**O=C(O)[C@@]12C[C@@H]([SiH2]S1)[C@H]2F**

| product | reaction energy (kcal/mol) | barrier (kcal/mol) |
|---|---|---|
| O=C(O)C1=C[C@@H]([SiH2]S)[C@H]1F | 12 ± 1 | 62 ± 2 |
| F[C@H]1[C@@H]2C[C@H]1[SiH2]S2.O=C=O | -6 ± 1 | 76 ± 1 |

**C/C(C=N)=C\F.OCCCOO**

| product | reaction energy (kcal/mol) | barrier (kcal/mol) |
|---|---|---|
| C/C(=C/N)C(F)OCCCOO | -18 ± 1 | 26 ± 1 |
| C/C(=C\F)C(N)OCCCOO | -11 ± 1 | 42 ± 1 |
| C/C(=C/N)[C@@H](F)[C@H](CO)COO | -20 ± 1 | 49 ± 1 |
| CC(C=N)(CF)OOCCCO | -14 ± 1 | 53 ± 1 |

**CC(Br)(CS)NO**

| product | reaction energy (kcal/mol) | barrier (kcal/mol) |
|---|---|---|
| Br.C/C(CS)=N/O | 9 ± 1 | 23 ± 1 |
| CC(O)(CS)NBr | -14 ± 1 | 44 ± 1 |
| C[C@@H](NO)[C@@H](S)Br | 7 ± 1 | 61 ± 1 |
| CNC(O)(Br)CS | -30 ± 1 | 92 ± 1 |

**CC#CC1(C)COC1**

| product | reaction energy (kcal/mol) | barrier (kcal/mol) |
|---|---|---|
| C=C(C)C#CC.C=O | 7 ± 1 | 65 ± 1 |

**S=NOC1=CCC=C1CBr**

| product | reaction energy (kcal/mol) | barrier (kcal/mol) |
|---|---|---|
| S=NOC1=C(CBr)CC=C1 | -2 ± 1 | 30 ± 1 |
| S=NOC1=C(CBr)C=CC1 | -1 ± 1 | 32 ± 1 |

**C=C(OC)[C@@H](OC)[C@H](C)CC**

| product | reaction energy (kcal/mol) | barrier (kcal/mol) |
|---|---|---|
| C=O.CCC(C)/C=C(/C)OC | 12 ± 1 | 55 ± 1 |
| C.C=C(OC)C(=O)C(C)CC | -2 ± 1 | 92 ± 2 |
| CC[C@@H](C)[C@@H]1OC[C@]1(C)OC | 3 ± 1 | 99 ± 1 |

**C/N=C(F)/C(C)=N/C1CO1**

| product | reaction energy (kcal/mol) | barrier (kcal/mol) |
|---|---|---|
| C/N=C(\F)C1(C)N=CCO1 | -26 ± 1 | 38 ± 1 |
| C/N=C(\F)C(C)/N=C\C=O | -13 ± 1 | 41 ± 1 |
| C=C(/N=C\CO)/C(F)=N/C | -10 ± 1 | 42 ± 1 |
| C/N=C(F)/C(C)=N/CC=O | -19 ± 1 | 51 ± 1 |
| C=C(/N=C/OC)/C(F)=N/C | -14 ± 1 | 63 ± 1 |
| CN/C(F)=C(C)\N=C1/CO1 | 9 ± 1 | 82 ± 1 |

**C1C[SiH2]CN1.C=C(O)O**

| product | reaction energy (kcal/mol) | barrier (kcal/mol) |
|---|---|---|
| C=C(O)O[SiH]1CCNC1.[H][H] | -20 ± 1 | 41 ± 1 |
| C=C(O)O[SiH2]CNCC | -31 ± 1 | 45 ± 1 |